Isomers by computed energy, kcal/mol (electronic energies, gas phase; best shapes found; from a machine-learned potential, ±0.6 kcal/mol)

CNC(=O)CC(C)(C)C  0.0
C=NC(O)CC(C)(C)C  28.0
CN(O)/C=C/C(C)(C)C  63.1
CN1OC1CC(C)(C)C  66.6

B[C@H]1C[C@@H]1C(=C)C  0.0
B/C(C)=C\C1CC1  2.2
B/C=C\CC1CC1  5.3
B[C@H]1C[C@@H]1C1CC1  9.5